Computed reactions, easiest found (gas phase, no zero-point energy; relative to separate molecules; ±0.9 kcal/mol)

Reactions of C=C1NNP1C.CC(S)/C=C/F
1. C[C@H](S)C[C@@H](F)CC1=NNP1C; activation energy 29 kcal/mol; ΔE = -41 kcal/mol  (addition)